Easiest reactions found, calculated (gas phase, no zero-point energy; reactants and products apart; ±0.6 kcal/mol)

reaction, barrier, reaction energy (kcal/mol)
C1=CCC=C1.C=CS>>S[C@H]1C[C@H]2C=C[C@@H]1C2  19.9  -28.1
C1=CCC=C1.C=CS>>S=CCC1C=CCC1  20.4  -21.1
C1=CCC=C1.C=CS>>S=CCC1CC=CC1  24.0  -21.1
C1=CCC=C1.C=CS>>C=CSC1C=CCC1  28.3  -19.7
C1=CCC=C1.C=CS>>CC(S)C1C=CC=C1  30.3  -24.7
C1=CCC=C1.C=CS>>SCCC1C=CC=C1  32.2  -23.6
C=C/C=C/OC.C=CS>>CO[C@H]1C=CCC[C@@H]1S  21.8  -40.5
C=C/C=C/OC.C=CS>>CO[C@H]1C=CCC[C@H]1S  23.8  -40.0
C=C/C=C/OC.C=CS>>CO[C@H]1C=CC[C@H](S)C1  24.1  -40.0
C=C/C=C/OC.C=CS>>C=CCC(CC=S)OC  26.6  -18.7
C=C/C=C/OC.C=CS>>C=CSC(/C=C\C)OC  27.4  -17.2
C=C/C=C/OC.C=CS>>C=CSC/C=C\COC  38.3  -12.8
C=C/C=C/OC.C=CS>>C=CCC(OC)SC=C  39.9  -17.9
C=C/C=C/OC.C=CS>>C=C=C[C@H](OC)[C@H](C)S  48.2  -9.5
C=Cc1ccccc1.F>>CC(F)c1ccccc1  45.7  -13.5
C=Cc1ccccc1.F>>FCCc1ccccc1  50.3  -11.1
C=Cc1ccccc1.F>>C/C=C1/C=CC=CC1F  55.9  17.4
C=Cc1ccccc1.F>>C=CC1=CC=CC(F)C1  60.2  18.0
C=Cc1ccccc1.F>>C=CC1=CCC(F)C=C1  63.2  20.2
C=Cc1ccccc1.F>>C=C[C@H]1C=CC=C[C@@H]1F  66.3  25.1
C=Cc1ccccc1.F>>C=CC1(F)C=CCC=C1  67.8  23.4
C=Cc1ccccc1.F>>FC/C=C1\C=CC=CC1  76.4  21.7
C[Si](C)(C)C(CN)CCO>>C.C[Si]1(C)OCCC1CN  51.0  -20.3
C[Si](C)(C)C(CN)CCO>>C=CCCO.C[Si](C)(C)N  56.4  -2.1
C[Si](C)(C)C(CN)CCO>>C[Si](C)(C)OCCCCN  64.2  -28.2
C[Si](C)(C)C(CN)CCO>>C=C(CCO)[Si](C)(C)C.N  65.7  11.5
C[Si](C)(C)C(CN)CCO>>C[Si](C)(C)O.NCC1CC1  85.3  -10.0
C[Si](C)(C)C(CN)CCO>>C=N.C[Si](C)(C)CCCO  100.5  19.7